Addition, calculated reaction energy and barrier (electronic energies, gas phase; relative to separate molecules; from a machine-learned potential, ±0.8 kcal/mol)

(reaction energy, barrier; kcal/mol)
- ClCC1=NN1.O=C1OC(=O)C1=S → O=C1OC(O)(N2N=C2CCl)C1=S: -11.4, 15.5
- BC=C=O.O=C=C(O)Cl → BCC(=O)C(=O)C(=O)Cl: -34.9, 23.1
- C=C(C#N)CBr.OC1=NN=CC1 → C=C(CBr)C(=N)n1ccc(O)n1: -29.2, 27.7
- C/N=N/S.N#CC1(F)C=N1 → C=NN(S)[C@H]1N[C@@]1(F)C#N: -23.7, 29.6
- C=N/N=C(\N)Cl.O=c1[nH]sc(=O)o1 → C=NN(C(=N)Cl)C1(O)NSC(=O)O1: +11.6, 43.4
- CC#CC[SiH3].CC(N)O → C/C=C(\C[SiH3])OC(C)N: -29.2, 53.8